Loss of ethylene, calculated reaction energy (gas phase, electronic energies; products apart; closed-shell steps only; machine-learned potential)

(reaction energy; eV)
C=C(F)N(CC)OCC → C=C.CCO/N=C(\C)F: 0.44 ± 0.03
C=NC(C)(Br)CC → C/N=C(/C)Br.C=C: 1.00 ± 0.02
C=C(NCC)C(=C=S)CC → C=C.CCC(=C=S)C(C)=N: 0.67 ± 0.03
C=C(C)C1(CC)CC1=S → C=C.CC(C)=C1CC1=S: 1.37 ± 0.03
C/C=C/N(CC)CN → C=C.CC/C=N\CN: 0.92 ± 0.02
C=N/C(CC)=C(\Br)C1CC1 → C=C.CN=C=C(Br)C1CC1: 1.51 ± 0.03
CC/N=C(\Br)[SiH2]C → C=C.C[SiH2]C(=N)Br: 1.08 ± 0.02
CC[SiH2]Cl → C=C.[SiH3]Cl: 1.53 ± 0.01
CCSC(F)(Br)[Si](C)(C)C → C=C.C[Si](C)(C)C(F)(S)Br: 1.18 ± 0.03
C/C=C/N(CC)CN → C/C=C/NCN.C=C: 0.94 ± 0.02
CCN(C)C(=N)CO → C=C.CNC(=N)CO: 0.95 ± 0.02
C=C/C(CC)=N\SN(C)N → C=C.CCC1=NSN(C)N1: 0.39 ± 0.03